Computed reactions, easiest found (gas phase, electronic energies; reactants and products apart)

Start: CC=C=C(N)C(N)/C(C)=C/C
* CC#C[C@@]1(N)[C@@H](N)[C@@]1(C)CC, barrier 2.02 ± 0.03 eV   ΔE = 0.33 ± 0.03 eV
* C/C=C(\C)[C@@H]1N[C@H](C)C=C1N, barrier 2.95 ± 0.03 eV   ΔE = -1.19 ± 0.03 eV
* C=C1[C@@H](N)C(N)=C[C@@H](C)[C@H]1C, barrier 3.04 ± 0.03 eV   ΔE = -1.42 ± 0.03 eV
Start: C=C=CC(=O)OC.CN
* C=C(/C=C(\O)OC)NC, barrier 0.70 ± 0.03 eV   ΔE = -0.71 ± 0.03 eV  (addition)
Start: C=C=CC(C)C.C=CC(=C)C
* C=C1CC=C(C)CC1C(C)C, barrier 1.09 ± 0.02 eV   ΔE = -2.37 ± 0.02 eV  ([4+2] cycloaddition)
* C=C=CC(C)CC/C(C)=C\C, barrier 2.54 ± 0.09 eV   ΔE = -0.89 ± 0.02 eV  (addition)
Start: C=C=CCO.C=CC=C
* OC/C=C1/CC=CCC1, barrier 1.06 ± 0.02 eV   ΔE = -2.37 ± 0.02 eV  ([4+2] cycloaddition)
* C=C1CC=CCC1CO, barrier 1.11 ± 0.02 eV   ΔE = -2.45 ± 0.02 eV  ([4+2] cycloaddition)
* OC/C=C1\CC=CCC1, barrier 1.18 ± 0.02 eV   ΔE = -2.39 ± 0.02 eV  ([4+2] cycloaddition)
* C=CC(C)CC#CCO, barrier 1.56 ± 0.02 eV   ΔE = -0.96 ± 0.02 eV  (addition)
* C#C[C@@H](CO)[C@H](C)C=C, barrier 1.69 ± 0.02 eV   ΔE = -0.91 ± 0.02 eV  (addition)
* C=C=CCC(C=C)CO, barrier 1.92 ± 0.02 eV   ΔE = -0.92 ± 0.02 eV  (addition)
Start: C=C=C.F
* C=C(C)F, barrier 2.00 ± 0.01 eV   ΔE = -1.25 ± 0.01 eV  (addition)
* C=CCF, barrier 2.34 ± 0.01 eV   ΔE = -0.95 ± 0.01 eV  (addition)
* C=C=CF.[H][H], barrier 4.61 ± 0.01 eV   ΔE = 1.25 ± 0.01 eV
Start: C=C=C[Si](C)(C)C.C=CO
* C=C(CC=O)C[Si](C)(C)C, barrier 1.04 ± 0.03 eV   ΔE = -1.78 ± 0.03 eV  (addition)
* C/C(=C\[Si](C)(C)C)CC=O, barrier 1.19 ± 0.03 eV   ΔE = -1.77 ± 0.03 eV  (addition)
* C[Si](C)(C)/C=C\CCC=O, barrier 1.43 ± 0.03 eV   ΔE = -1.66 ± 0.03 eV  (addition)
* C=COC(=C)C[Si](C)(C)C, barrier 2.15 ± 0.03 eV   ΔE = -1.18 ± 0.03 eV  (addition)
* C/C(=C\CC=O)[Si](C)(C)C, barrier 2.34 ± 0.04 eV   ΔE = -1.71 ± 0.03 eV
* C=COC/C=C\[Si](C)(C)C, barrier 2.62 ± 0.03 eV   ΔE = -0.88 ± 0.03 eV  (addition)
Start: C=C=Cc1ccc(F)cc1.CN
* C=C([CH-]c1ccc(F)cc1)[NH2+]C, barrier 0.99 ± 0.04 eV   ΔE = 0.76 ± 0.04 eV  (addition)
* C=C(/C=C1/C=CC(F)=CC1)CN, barrier 2.52 ± 0.10 eV   ΔE = -0.29 ± 0.04 eV  (addition)
* C=C=C[C@H]1C=C[C@](F)(CN)C=C1, barrier 3.31 ± 0.04 eV   ΔE = 0.45 ± 0.04 eV  (addition)
Start: N=C1C(N)=C1C=S
* N=C=C([C]N)C=S, barrier 0.84 ± 0.02 eV   ΔE = 0.48 ± 0.02 eV  (ring opening)
* N=C1C(=N)C1=CS, barrier 1.15 ± 0.02 eV   ΔE = 0.71 ± 0.02 eV  ([1,5] hydrogen shift)
* NC1=C2NSC=C12, barrier 2.37 ± 0.02 eV   ΔE = 2.14 ± 0.02 eV  (ring closure (ring of 5))
* NC1=C(N)C1=C=S, barrier 3.03 ± 0.02 eV   ΔE = 1.04 ± 0.02 eV  ([1,5] hydrogen shift)
Start: CNC(C)OP(C)C
* C/C=N\C.CP(C)O, barrier 1.82 ± 0.02 eV   ΔE = 0.68 ± 0.02 eV
* C=PC.CNC(C)O, barrier 2.87 ± 0.02 eV   ΔE = 1.74 ± 0.02 eV
* CNC(C)=O.CPC, barrier 3.19 ± 0.03 eV   ΔE = 0.36 ± 0.02 eV
* C=COP(C)C.CN, barrier 3.21 ± 0.02 eV   ΔE = 1.09 ± 0.02 eV  (loss of methylamine)
* C=N.CC=O.CPC, barrier 3.68 ± 0.02 eV   ΔE = 2.14 ± 0.02 eV
Start: OC(F)CCF
* F.O=CCCF, barrier 2.00 ± 0.02 eV   ΔE = 0.57 ± 0.02 eV  (loss of hydrogen fluoride)
* F.O/C=C/CF, barrier 2.53 ± 0.02 eV   ΔE = 0.89 ± 0.02 eV  (loss of hydrogen fluoride)
* C=CC(O)F.F, barrier 2.85 ± 0.02 eV   ΔE = 0.69 ± 0.02 eV  (loss of hydrogen fluoride)
* F.FC1CCO1, barrier 3.31 ± 0.02 eV   ΔE = 1.07 ± 0.02 eV  (loss of hydrogen fluoride)
* F/C=C\CF.O, barrier 3.42 ± 0.02 eV   ΔE = 1.09 ± 0.02 eV  (loss of water)
* CCF.O=CF, barrier 3.98 ± 0.02 eV   ΔE = 0.39 ± 0.02 eV
Start: C=C=CCO.O
* C/C(O)=C\CO, barrier 2.37 ± 0.01 eV   ΔE = -1.31 ± 0.01 eV  (addition)
* C=CC(O)CO, barrier 2.39 ± 0.01 eV   ΔE = -1.10 ± 0.01 eV  (addition)
* C/C(O)=C/CO, barrier 2.39 ± 0.01 eV   ΔE = -1.47 ± 0.01 eV  (addition)
* OC/C=C\CO, barrier 2.49 ± 0.01 eV   ΔE = -0.93 ± 0.01 eV  (addition)
* C=C(O)CCO, barrier 2.51 ± 0.01 eV   ΔE = -1.36 ± 0.01 eV  (addition)
Start: C=C=Cc1ccco1.Nc1ccccc1
* C=C1[C@@H]2C=C[C@@H](C(N)=C2)[C@@H]1c1ccco1, barrier 1.48 ± 0.10 eV   ΔE = -0.43 ± 0.05 eV  ([4+2] cycloaddition)